Computed reactions, easiest found (gas phase, no zero-point energy; reactants and products apart; closed-shell steps only)

CSC1CSC(=O)C1

| product | barrier (kcal/mol) | reaction energy (kcal/mol) |
|---|---|---|
| CS.O=C1C=CCS1 | 68.4 ± 0.6 | +18.7 ± 0.6 |
| CSC(C=C=O)CS | 68.7 ± 0.6 | +30.6 ± 0.6 |
| O=C1CSC(CS)C1 | 73.9 ± 0.6 | +6.6 ± 0.6 |
| CSC1C=C(O)SC1 | 76.0 ± 0.6 | +20.4 ± 0.6 |
| CSC(C=S)CC=O | 78.3 ± 0.6 | +30.1 ± 0.6 |
| CS[C@]12CS[C@@]1(O)C2 | 94.1 ± 2.1 | +44.5 ± 0.6 |

C=C1CON(CF)C1O

| product | barrier (kcal/mol) | reaction energy (kcal/mol) |
|---|---|---|
| C=C(C=O)CONCF | 44.7 ± 0.6 | +6.0 ± 0.6 |
| C=C(CO)C(O)/N=C/F | 60.5 ± 2.1 | -31.0 ± 0.7 |
| C[C@]12CON(CF)[C@H]1O2 | 67.7 ± 0.6 | +9.2 ± 0.6 |
| C=C(CO)/C(O)=N/CF | 87.7 ± 0.6 | -41.3 ± 0.6 |

C[SiH2]C(=C=N)/C(O)=C(\C)CBr

| product | barrier (kcal/mol) | reaction energy (kcal/mol) |
|---|---|---|
| C=C(CBr)/C(O)=C(\C=N)[SiH2]C | 34.2 ± 0.8 | -2.3 ± 0.8 |
| C[SiH2]/C(C#N)=C(\O)C(C)CBr | 45.4 ± 0.8 | -24.5 ± 0.8 |
| C[SiH2]C(C#N)/C(O)=C(\C)CBr | 67.6 ± 0.8 | -18.4 ± 0.8 |

N/C(=C/P)CCCS

| product | barrier (kcal/mol) | reaction energy (kcal/mol) |
|---|---|---|
| NC1(CCCS)CP1 | 48.1 ± 0.6 | +4.2 ± 0.6 |
| C=C(N)CP.C=CS | 56.1 ± 0.6 | +25.9 ± 0.6 |
| N=C(CP)CCCS | 62.3 ± 0.6 | -0.8 ± 0.6 |
| NC(C=P)CCCS | 69.4 ± 0.6 | +7.3 ± 0.6 |
| C=CC/C(N)=C\P.S | 73.9 ± 0.6 | +19.9 ± 0.6 |
| C=C(N)C=P.CCS | 74.0 ± 0.6 | +20.7 ± 0.6 |

CC(C)O/C(C#CCl)=C/CN

| product | barrier (kcal/mol) | reaction energy (kcal/mol) |
|---|---|---|
| CC(C)OC(=C=CCl)/C=C/N | 34.9 ± 0.8 | -15.9 ± 0.8 |
| C=CC.NCCC(=O)C#CCl | 47.5 ± 0.8 | +8.7 ± 0.8 |
| CC(C)O/C(C#CCl)=[C-]/C[NH3+] | 64.8 ± 0.8 | +61.5 ± 0.8 |
| C=CC.NC/C=C(/O)C#CCl | 65.2 ± 0.8 | +18.3 ± 0.8 |

CCC1=CCC(S)=C(N)O1

| product | barrier (kcal/mol) | reaction energy (kcal/mol) |
|---|---|---|
| CCC1=CCC([S-])C(=[NH2+])O1 | 36.6 ± 0.7 | +12.8 ± 0.7 |
| CC[C@]12CCC(=S)[C@@]1(N)O2 | 67.4 ± 0.7 | +7.6 ± 0.7 |
| CC/C(O)=C/CC(S)=C=N | 68.0 ± 0.7 | +28.6 ± 0.7 |
| CCc1cccc(=N)o1.S | 101.1 ± 2.2 | +7.5 ± 0.7 |

C=C(F)C1CC1.CC(=O)ONS

| product | barrier (kcal/mol) | reaction energy (kcal/mol) |
|---|---|---|
| CC(=O)ON(S)C(C)(F)C1CC1 | 47.7 ± 0.8 | -22.0 ± 0.8 |
| CC(=O)ONSCC(F)C1CC1 | 60.2 ± 0.9 | -24.3 ± 0.8 |

C[C@]12C[C@H]1[C@@H]2C=O

| product | barrier (kcal/mol) | reaction energy (kcal/mol) |
|---|---|---|
| C=C(C)/C=C\C=O | 43.4 ± 0.3 | -24.5 ± 0.3 |
| C=C1CC1/C=C\O | 45.6 ± 0.3 | +2.8 ± 0.3 |
| CC1=C(/C=C\O)C1 | 61.5 ± 0.3 | +6.7 ± 0.3 |
| C=C1CC1/C=C/O | 65.9 ± 0.3 | +4.4 ± 0.3 |
| C[C@]12C[C@H]1/C2=C/O | 77.7 ± 0.3 | +18.0 ± 0.3 |